Computed reactions, easiest found (gas phase, electronic energies; relative to separate molecules; products apart, ions in contact; closed-shell steps only)

Start: C/C=C(/OC)[C@H](C)C[C@H](F)Br
1. Br.C/C=C(/OC)C(C)/C=C\F; barrier 2.43 ± 0.04 eV; energy change +0.93 ± 0.03 eV  (loss of hydrogen bromide)
2. C/C=C(/CC)OC.C=C(F)Br; barrier 2.83 ± 0.03 eV; energy change +1.34 ± 0.03 eV
3. CC#C[C@H](C)C[C@H](F)Br.CO; barrier 3.58 ± 0.03 eV; energy change +1.32 ± 0.03 eV  (loss of methanol)
Start: C[C@H](O)[C@]1(C)COC(=S)C1
1. C[C@H](O)[C@@]1(C)C=C(S)OC1; barrier 2.78 ± 0.03 eV; energy change +0.59 ± 0.03 eV  ([1,3] hydrogen shift)
2. C=CC1(C)COC(=S)C1.O; barrier 3.05 ± 0.03 eV; energy change +0.70 ± 0.03 eV  (loss of water)
3. C[C@H](O)[C@@](C)(C=C=S)CO; barrier 3.55 ± 0.03 eV; energy change +1.08 ± 0.03 eV
4. C[C@H](O)[C@](C)(C=O)CC=S; barrier 3.62 ± 0.03 eV; energy change +0.72 ± 0.03 eV
5. C.CC1(C=O)COC(=S)C1; barrier 3.98 ± 0.03 eV; energy change +0.60 ± 0.03 eV  (loss of methane)
6. CC1OC(=S)OCC1(C)C; barrier 4.23 ± 0.03 eV; energy change +0.10 ± 0.03 eV
Start: C=CC1=C(N=O)ON1
1. C1=C2NOC2=NOC1; barrier 0.70 ± 0.02 eV; energy change -0.38 ± 0.02 eV  (ring closure (ring of 6))
2. C=CC(=N)C(=O)N=O; barrier 0.87 ± 0.09 eV; energy change -2.22 ± 0.09 eV  (ring opening)
3. C=CC1=NO/C1=N\O; barrier 2.44 ± 0.02 eV; energy change -1.15 ± 0.03 eV  ([1,5] hydrogen shift)
Start: C=C(C)C(O)OONC
1. C=C(C)C([O-])O.C[NH+]=O; barrier 0.53 ± 0.09 eV; energy change +0.36 ± 0.09 eV  (dissociation)
Start: C=C(F)C1=NC1.CN(C)/C=C/N
1. CN(C)[C@H]1CC(F)=C2CN2[C@@H]1N; barrier 0.88 ± 0.04 eV; energy change -1.09 ± 0.04 eV  ([4+2] cycloaddition)
2. CN(C)[C@H](C=N)[C@@](C)(F)C1=NC1; barrier 0.97 ± 0.04 eV; energy change -1.03 ± 0.04 eV  (addition)
3. CN(C)[C@H](C=N)C[C@@H](F)C1=NC1; barrier 0.99 ± 0.04 eV; energy change -0.94 ± 0.04 eV  (addition)
Start: NC1=CCOC1
1. C=CC(=[NH2+])C[O-]; barrier 2.33 ± 0.02 eV; energy change +2.09 ± 0.02 eV  (ring opening)
2. Nc1ccoc1.[H][H]; barrier 2.44 ± 0.02 eV; energy change +0.78 ± 0.02 eV  (loss of hydrogen)
3. C=C(N)CC=O; barrier 2.90 ± 0.09 eV; energy change -0.21 ± 0.02 eV
4. N=C1CCOC1; barrier 3.18 ± 0.02 eV; energy change -0.11 ± 0.02 eV  ([1,3] hydrogen shift)
5. N=C1C=COC1.[H][H]; barrier 3.96 ± 0.02 eV; energy change +1.03 ± 0.02 eV  (loss of hydrogen)
6. COCC=C=N; barrier 4.72 ± 0.02 eV; energy change +1.03 ± 0.02 eV
Start: CC1=CNPCC1
1. C=PNCC(=C)C; barrier 3.13 ± 0.02 eV; energy change +0.88 ± 0.02 eV
Start: C=C[C@](N)(O)[C@](C)(ON)SC
1. C=CC(=O)C(C)(ON)SC.N; barrier 1.66 ± 0.03 eV; energy change +0.22 ± 0.03 eV  (loss of ammonia)
2. C=[C-][C@]([NH3+])(O)[C@](C)(ON)SC; barrier 3.09 ± 0.03 eV; energy change +2.63 ± 0.03 eV  ([1,3] hydrogen shift)
3. C=C.CSC(C)(ON)C(N)=O; barrier 3.32 ± 0.03 eV; energy change +0.04 ± 0.03 eV  (loss of ethylene)
Start: C/C(=N/N)C1=CCC=C1
1. C/C(N=N)=C1\C=CCC1; barrier 1.30 ± 0.03 eV; energy change +0.14 ± 0.03 eV  ([1,5] hydrogen shift)
2. CC1=NNC2CCC=C12; barrier 3.36 ± 0.03 eV; energy change -0.33 ± 0.03 eV
Start: C[C@]1(N)O[C@@H]1CF
1. CC(=N)C(O)CF; barrier 1.11 ± 0.02 eV; energy change -0.66 ± 0.02 eV
2. C=C(N)C(O)CF; barrier 1.82 ± 0.02 eV; energy change -0.47 ± 0.02 eV
3. CC(=N)OCCF; barrier 2.33 ± 0.02 eV; energy change -0.69 ± 0.02 eV
Start: CC/C(C#CC(F)N=O)=C/N
1. CCC(=C=CC(F)N=O)C=N; barrier 1.94 ± 0.04 eV; energy change -0.07 ± 0.03 eV  ([1,5] hydrogen shift)
Start: CC1NCOCN1C
1. C/C=N/COCNC; barrier 2.70 ± 0.02 eV; energy change +0.55 ± 0.03 eV
2. C=NC(C)N(C)CO; barrier 2.72 ± 0.02 eV; energy change +0.39 ± 0.03 eV
3. C=CN(C)COCN; barrier 3.31 ± 0.02 eV; energy change +0.65 ± 0.02 eV
4. C[C-]1NCOC[NH+]1C; barrier 3.58 ± 0.02 eV; energy change +2.40 ± 0.03 eV  ([1,2] hydrogen shift)
5. C.CN1C=NCOC1; barrier 3.76 ± 0.03 eV; energy change +0.47 ± 0.02 eV  (loss of methane)
6. C/C=N\COCNC; barrier 4.11 ± 0.02 eV; energy change +0.69 ± 0.02 eV
7. C=NC(C)NCOC; barrier 4.34 ± 0.02 eV; energy change +0.72 ± 0.02 eV